Calculated start, saddle point and product (gas phase, no zero-point energy; machine-learned potential, ±0.6 kcal/mol)

CS(=O)CC=O.[Br-] → CS(=O)/C=C/O.[Br-] (hydrogen shift, carried by another molecule)

13
reactant, positions in Å
C 0.741 -1.914 -0.776
C 0.301 -0.499 -0.599
O 1.593 -2.275 -1.556
S 0.273 -0.076 1.155
C -0.405 1.561 0.917
O 1.687 0.084 1.598
H 0.210 -2.651 -0.149
H -0.750 -0.400 -0.931
H 0.961 0.192 -1.122
H -1.387 1.456 0.448
H -0.481 2.010 1.905
H 0.285 2.130 0.295
Br -3.170 0.099 -0.949

13
transition state, 31.5 kcal/mol above the reactant
C 0.481 -1.764 -0.755
C 0.661 -0.436 -0.364
O 0.394 -2.200 -1.923
S 0.681 -0.079 1.308
C -0.343 1.406 1.264
O 2.003 0.447 1.790
H 0.359 -2.472 0.091
H -1.220 -0.558 -1.688
H 0.902 0.345 -1.078
H -1.339 1.156 0.905
H -0.379 1.815 2.272
H 0.137 2.119 0.593
Br -2.479 -0.063 -2.180

13
product, 0.8 kcal/mol relative to the reactant
C 0.365 -1.540 -0.674
C 0.385 -0.256 -0.269
O 0.086 -1.999 -1.882
S 0.728 0.014 1.414
C -0.634 1.151 1.714
O 1.955 0.841 1.593
H 0.592 -2.330 0.035
H -0.208 -1.250 -2.482
H 0.181 0.575 -0.935
H -1.579 0.639 1.540
H -0.557 1.487 2.746
H -0.523 1.992 1.033
Br -0.934 0.391 -3.598

Changing bonds at start, saddle and product (Å; atoms numbered as listed): C2-H8 1.11, 2.30, 2.50; O3-H8 3.07, 2.31, 1.00


C=CC/C=C\C=[N+]=[N-] → C=CCC1C=CN=N1 (ring closure (ring of 5))

16
reactant, positions in Å
C -1.320 -0.780 0.747
C -0.593 -0.565 -0.360
C 0.320 0.597 -0.604
C -1.461 0.097 1.898
N -1.402 1.393 1.771
N -1.357 2.523 1.638
C 1.612 0.239 -1.287
C 2.076 -0.991 -1.497
H -1.895 -1.695 0.816
H -0.667 -1.297 -1.155
H -0.187 1.358 -1.207
H 0.565 1.088 0.340
H -1.743 -0.246 2.879
H 2.212 1.083 -1.608
H 3.028 -1.146 -1.981
H 1.530 -1.872 -1.186

16
transition state, 26.6 kcal/mol above the reactant
C -1.054 -0.811 0.807
C -0.741 -0.120 -0.370
C 0.386 0.870 -0.518
C -1.394 -0.182 1.984
N -1.485 1.186 1.853
N -1.596 1.811 0.867
C 1.601 0.279 -1.187
C 1.814 -1.009 -1.448
H -1.171 -1.888 0.792
H -0.999 -0.626 -1.296
H 0.062 1.736 -1.100
H 0.698 1.265 0.449
H -1.589 -0.622 2.945
H 2.367 0.999 -1.455
H 2.729 -1.334 -1.921
H 1.088 -1.771 -1.197

16
product, -14.3 kcal/mol relative to the reactant
C -0.600 -0.766 1.012
C -0.717 0.272 -0.045
C 0.563 1.017 -0.409
C -1.417 -0.383 1.997
N -2.070 0.846 1.652
N -1.689 1.229 0.517
C 1.560 0.223 -1.195
C 1.397 -1.011 -1.672
H 0.031 -1.637 0.978
H -1.182 -0.123 -0.956
H 0.283 1.906 -0.979
H 1.027 1.380 0.511
H -1.631 -0.837 2.949
H 2.495 0.734 -1.394
H 2.178 -1.487 -2.246
H 0.491 -1.578 -1.513

Changing bonds at start, saddle and product (Å; atoms numbered as listed): C2-N6 3.76, 2.45, 1.48


C[C@]1(F)CC2=CN[C@@H]21 → CC1(F)C=C(C=N)C1 (ring opening)

16
reactant, positions in Å
C -1.580 -0.201 0.624
C -0.708 0.179 -0.537
F -1.457 0.889 -1.465
C 0.095 -0.988 -1.188
C 1.282 -0.372 -0.469
C 1.687 -0.398 0.839
N 1.129 0.862 1.193
C 0.616 0.952 -0.188
H -2.378 -0.859 0.285
H -0.990 -0.713 1.381
H -2.013 0.693 1.070
H 0.132 -0.873 -2.269
H -0.210 -1.995 -0.917
H 2.064 -1.138 1.532
H 1.707 1.611 1.554
H 0.769 1.877 -0.735

16
transition state, 21.7 kcal/mol above the reactant
C -1.729 -0.059 0.482
C -0.800 0.215 -0.672
F -1.514 0.837 -1.688
C 0.041 -1.041 -1.127
C 1.187 -0.365 -0.397
C 1.826 -0.371 0.829
N 1.284 0.704 1.479
C 0.510 0.889 -0.299
H -2.519 -0.736 0.163
H -1.173 -0.502 1.305
H -2.173 0.873 0.827
H 0.143 -1.062 -2.209
H -0.314 -2.003 -0.759
H 2.597 -0.999 1.256
H 1.947 1.254 2.040
H 0.833 1.895 -0.521

16
product, -34.8 kcal/mol relative to the reactant
C -2.287 0.067 -0.093
C -0.935 0.219 -0.738
F -1.129 0.627 -2.055
C 0.039 -0.990 -0.626
C 0.915 -0.035 0.166
C 2.172 -0.241 0.881
N 2.700 0.704 1.559
C 0.107 1.026 -0.001
H -2.875 -0.669 -0.637
H -2.173 -0.259 0.939
H -2.816 1.018 -0.104
H 0.438 -1.290 -1.593
H -0.348 -1.858 -0.093
H 2.617 -1.235 0.799
H 3.568 0.391 1.987
H 0.152 2.057 0.316

Bond lengths, start to saddle to product (Å; atoms in order): N7-C8 1.48, 1.95, 3.04